Loss of formic acid, calculated reaction energy and barrier (gas phase, no zero-point energy; reactants and products apart; closed-shell steps only; machine-learned potential, ±0.03 eV)

(reaction energy, barrier; eV)
C=NC(C)SN.CC(S)C(=O)O>>C=NC(C)SN.CC=S.O=CO  1.16  2.72
C#CC(OCO)SC(=C)C=O>>C=C=CSC(=C)C=O.O=CO  -0.67  2.09
Cc1ccc(C(O)O)s1>>Cc1cccs1.O=CO  0.04  3.16
CCC(CN)OC=O>>C/C=C\CN.O=CO  0.79  2.19
CCC(CN)OC=O>>CC/C=C\N.O=CO  0.56  2.25